Computed reactant, transition state and product (electronic energies, gas phase; ±0.6 kcal/mol)

CN1C=NC(C)(Cl)N=C1 → CC1=NC(Cl)N(C)C=N1 ([1,3] shift of a group)

Reactant (Å):
C 2.163 -0.379 1.599
N 1.024 -0.182 0.725
C 1.042 -0.594 -0.590
N 0.087 -0.399 -1.411
C -0.976 0.445 -0.920
C -2.235 0.234 -1.719
Cl -0.429 2.187 -1.216
N -1.247 0.343 0.494
C -0.227 0.111 1.223
H 1.817 -0.652 2.594
H 2.763 0.526 1.668
H 2.783 -1.186 1.215
H 1.917 -1.161 -0.890
H -2.574 -0.788 -1.555
H -2.031 0.381 -2.775
H -3.004 0.924 -1.384
H -0.318 0.084 2.302

Transition state (Å), 13.8 kcal/mol above it:
C 2.120 -0.050 1.442
N 0.902 -0.434 0.740
C 0.936 -0.878 -0.534
N -0.096 -0.827 -1.321
C -1.161 -0.178 -0.807
C -2.213 0.294 -1.730
Cl 0.473 2.181 -0.591
N -1.388 -0.100 0.522
C -0.318 -0.173 1.255
H 1.965 -0.156 2.512
H 2.313 0.989 1.175
H 2.935 -0.693 1.122
H 1.878 -1.271 -0.888
H -2.919 -0.521 -1.906
H -1.760 0.584 -2.671
H -2.738 1.130 -1.281
H -0.371 -0.004 2.321

Product (Å), at -3.5 kcal/mol:
C 2.154 -0.284 1.431
N 0.972 -0.196 0.598
C 0.956 -0.655 -0.669
N -0.053 -0.560 -1.470
C -1.192 -0.019 -0.885
C -2.434 -0.171 -1.696
Cl 0.592 2.470 0.604
N -1.259 0.555 0.270
C -0.037 0.736 0.954
H 1.870 -0.584 2.437
H 2.661 0.680 1.471
H 2.824 -1.033 1.017
H 1.855 -1.166 -0.999
H -2.615 -1.225 -1.898
H -2.288 0.320 -2.656
H -3.281 0.265 -1.179
H -0.172 0.763 2.029

Changing bonds at start, saddle and product (Å; atoms numbered as listed): C5-Cl7 1.85, 2.88, 3.40; Cl7-C9 3.21, 3.09, 1.88